Computed reactions, easiest found (gas phase, no zero-point energy; reactants and products apart; closed-shell steps only; machine-learned potential)

reaction, reaction energy, barrier (kJ/mol)
C=CO.CC(C)/C=C/CCl>>CC(C)CC(CCl)CC=O  -131 ± 3  123 ± 3
C=CO.CC(C)/C=C/CCl>>CC(C)C(/C=C\Cl)CCO  -78 ± 3  169 ± 3
C#N.COC/C=C\CCl>>CO/C=C/C(C=N)CCl  -56 ± 3  150 ± 3
C#N.COC/C=C\CCl>>C=NC(/C=C/OC)CCl  -27 ± 3  183 ± 3
C#N.COC/C=C\CCl>>C=NC(/C=C/Cl)COC  -16 ± 3  193 ± 3
N#Cc1ccc(/C=C/CCl)cc1.O>>N#Cc1ccc(CC(O)CCl)cc1  -55 ± 4  236 ± 4
N#Cc1ccc(/C=C/CCl)cc1.O>>N#Cc1ccc(C(O)CCCl)cc1  -51 ± 4  254 ± 4
N#Cc1ccc(/C=C/CCl)cc1.O>>N#CC1=CC(O)/C(=C\CCCl)C=C1  79 ± 4  289 ± 4
N#Cc1ccc(/C=C/CCl)cc1.O>>N#C[C@H]1C=CC(/C=C/CCl)=C[C@@H]1O  96 ± 4  299 ± 4
C=CC(=C)OC.N/C=C/CCl>>C=C(OC)[C@H](C)[C@H](N)/C=C\Cl  -77 ± 3  145 ± 3
C=CC(=C)OC.N/C=C/CCl>>C=C(OC)[C@H](C)[C@@H](C=N)CCl  -98 ± 3  174 ± 3
C=CC(=C)OC.N/C=C/CCl>>C=CC(=C)OC.N=CCCCl  -6 ± 3  318 ± 3
C=CC(=C)OC.ClC/C=C/Br>>COC1=CC[C@H](Br)[C@@H](CCl)C1  -204 ± 3  104 ± 3
C=CC(=C)OC.ClC/C=C/Br>>C=C(OC)[C@H]1C[C@H](Cl)[C@@H](Br)C1  -187 ± 3  286 ± 3
CS(=O)(=O)/C=C\CCl.F>>CS(=O)(O)=CC(F)CCl  105 ± 3  124 ± 3
CS(=O)(=O)/C=C\CCl.F>>CS(=O)(=O)CC(F)CCl  -69 ± 3  195 ± 3
CS(=O)(=O)/C=C\CCl.F>>CS(=O)(=O)C(F)CCCl  -57 ± 3  234 ± 3
C/C=C/CCl.O=CO>>CC(CCCl)OC=O  -70 ± 2  139 ± 2
C/C=C/CCl.O=CO>>CCC(CCl)OC=O  -66 ± 2  152 ± 2
C/C=C/CCl.O=CO>>C=CC(CCl)C(O)O  -5 ± 2  171 ± 2
C/C=C/CCl.O=CO>>C=C[C@H](C)O[C@@H](O)Cl  36 ± 2  192 ± 2
CCN1C=C1Cl.N#CC1(O)CC1>>CC/N=C(\Cl)[C@H]1CC[C@@]1(O)C#N  -411 ± 4  78 ± 4
CS(=O)(=O)/C=C/CCl.NN>>CS(=O)(=O)CC(CCl)NN  -107 ± 3  133 ± 3
CS(=O)(=O)/C=C/CCl.NN>>CS(=O)(O)(/C=C/CCl)NN  259 ± 3  264 ± 3
CNC1=CCC(=C=O)C1(C)F>>C/N=C1/CCC(=C=O)C1(C)F  15 ± 3  307 ± 3
CNC1=CCC(=C=O)C1(C)F>>CNC1=CC=CC1(C)F.[C-]#[O+]  10 ± 3  309 ± 9
CO/C=C\CCl.NO>>COC(CCCl)NO  -98 ± 2  212 ± 3
CO/C=C\CCl.NO>>COCC(CCl)ON  -63 ± 2  226 ± 2
BO.F/C=C\CCl>>OBC(CF)CCl  -144 ± 2  79 ± 2
BO.F/C=C\CCl>>B[C@H](CCl)[C@@H](O)F  43 ± 2  142 ± 2
BO.F/C=C\CCl>>OB/C(=C/F)CCl.[H][H]  -18 ± 2  162 ± 2
BO.F/C=C\CCl>>C=CCCl.OBF  -231 ± 2  176 ± 2
BO.F/C=C\CCl>>OB/C(F)=C/CCl.[H][H]  -15 ± 2  177 ± 2
BO.F/C=C\CCl>>OBC(Cl)/C=C\F.[H][H]  2 ± 2  188 ± 2
BO.F/C=C\CCl>>BOC(F)CCCl  -96 ± 2  219 ± 2